Computed barriers and reaction energies (electronic energies, gas phase; reactants and products apart; closed-shell steps only; from a machine-learned potential, ±0.8 kcal/mol)

CC[C@@H](C)[C@@H:1]([SH:2])[O:3]NF → CCC(C)[CH:1]=[S:2].FN[OH:3] (fragmentation): broken C1-O3, S2-H4; formed O3-H4; reaction energy 16.1 kcal/mol, barrier 48.6 kcal/mol

C[NH:3]/C(O)=N/O.N=C(O)[C:1](O)=[O:2] → C[N:3](/C(O)=N/O)[C:1](O)(C(=N)O)[OH:2] (addition): broken N3-H4; formed C1-N3, O2-H4; reaction energy 3.0 kcal/mol, barrier 40.3 kcal/mol

CN/[C:3](O)=N/[OH:4].O=C(O)[C:2](O)=[NH:1] → CN[C@:3](O)(N=[O:4])[NH:1][C@@H:2](O)C(=O)O (addition): broken O4-H5; formed N1-C3, C2-H5; reaction energy 17.7 kcal/mol, barrier 47.4 kcal/mol

CN/[C:3](O)=N/[OH:4].N=C(O)[C:1](O)=[O:2] → CN[C@@:3](O)(N=[O:4])[O:2][C@@H:1](O)C(=N)O (addition): broken O4-H5; formed C1-H5, O2-C3; reaction energy 28.1 kcal/mol, barrier 56.5 kcal/mol